[3,3] sigmatropic shift: 10 computed examples (electronic energies, gas phase; closed-shell steps only; machine-learned potential, ±0.6 kcal/mol)

reaction energy, barrier in kcal/mol
- Nc1ccc(CN=C=O)cc1 → C=C1C=CC(N)=CC1OC#N: 51, 54
- C/C=C/CN(C=O)CF → C=CC(C)O/C=N/CF: 17, 55
- Cc1ccc(CN=C=O)cc1 → C=C1C=CC(C)=CC1OC#N: 52, 57
- CC(=O)NCN=C=O → C=NC(=O)OC(C)=N: 26, 42
- COC#CSC(C)N=C=O → C/C=N\C(=O)C(=C=S)OC: -5, 29
- N#CCCN=C=O → C=C=NC(=O)N=C: 42, 58
- SC#CCO/C(S)=C\Cl → C=C=C(S)C(Cl)C(=O)S: -28, 27
- O=C=NCc1ccco1 → C=C1OC=CC1OC#N: 40, 49
- CCC(=S)C(=O)OC#N → CCC(=C=O)SN=C=O: -7, 19
- C=COC1C=C(CC)OC1 → CCC1(CC=O)C=CCO1: -11, 30